Computed reactant, transition state and product (electronic energies, gas phase; machine-learned potential, ±4 kJ/mol)

COC([O-])(CCC(C)=O)CC(F)F → C=C([O-])CCC(O)(CC(F)F)OC ([1,6] hydrogen shift)

Reactant (Å):
C 1.017 -1.005 0.228
C 0.000 0.067 0.693
O -0.864 0.366 -0.249
O -0.617 -0.461 1.948
C -1.683 -1.335 1.688
C 0.764 1.303 1.237
C 1.354 -0.771 -1.240
C 0.184 -1.133 -2.134
C -0.305 -0.086 -3.099
O -0.260 -2.267 -2.142
C -0.201 2.398 1.583
F 0.300 3.638 1.225
F -0.416 2.483 2.932
H 0.561 -1.991 0.320
H 1.918 -0.995 0.848
H -2.211 -1.486 2.630
H -2.357 -0.914 0.940
H -1.341 -2.313 1.322
H 1.366 1.059 2.113
H 1.416 1.666 0.442
H 1.645 0.267 -1.405
H 2.185 -1.415 -1.548
H -1.101 -0.496 -3.717
H 0.524 0.243 -3.731
H -0.661 0.758 -2.511
H -1.155 2.266 1.080

Transition state (Å), 50 kJ/mol above it:
C 0.872 -1.016 0.191
C -0.055 0.157 0.574
O -0.963 0.516 -0.366
O -0.708 -0.221 1.819
C -1.838 -1.039 1.630
C 0.803 1.366 0.988
C 1.499 -0.957 -1.209
C 0.469 -1.457 -2.222
C -0.399 -0.442 -2.737
O 0.330 -2.680 -2.348
C -0.038 2.564 1.320
F 0.654 3.727 1.050
F -0.329 2.627 2.654
H 0.310 -1.949 0.257
H 1.652 -1.063 0.955
H -2.238 -1.242 2.623
H -2.591 -0.538 1.021
H -1.589 -1.989 1.149
H 1.439 1.128 1.841
H 1.430 1.632 0.138
H 1.824 0.059 -1.445
H 2.363 -1.621 -1.247
H -1.160 -0.792 -3.429
H 0.099 0.477 -3.041
H -0.806 0.014 -1.472
H -0.968 2.588 0.761

Product (Å), at +27 kJ/mol:
C 0.881 -0.997 0.181
C -0.039 0.142 0.628
O -0.979 0.536 -0.330
O -0.724 -0.221 1.822
C -1.778 -1.145 1.631
C 0.790 1.366 1.025
C 1.410 -0.889 -1.249
C 0.339 -1.400 -2.228
C -0.226 -0.460 -3.075
O 0.008 -2.611 -2.083
C -0.055 2.550 1.405
F 0.639 3.716 1.174
F -0.340 2.557 2.738
H 0.344 -1.944 0.232
H 1.692 -1.041 0.911
H -2.152 -1.381 2.625
H -2.576 -0.711 1.029
H -1.441 -2.063 1.148
H 1.453 1.126 1.855
H 1.389 1.652 0.160
H 1.726 0.130 -1.486
H 2.278 -1.545 -1.347
H -0.990 -0.761 -3.780
H 0.217 0.522 -3.179
H -0.816 0.112 -1.208
H -0.990 2.605 0.854

Bond lengths, start to saddle to product (Å; atoms in order): C9–H25 1.09, 1.41, 2.04; O3–H25 2.31, 1.22, 0.99